[1,4] hydrogen shift, calculated (gas phase, electronic energies; closed-shell steps only; machine-learned potential)

(barrier, reaction energy; kcal/mol)
C=C1C=N/C1=C(/C)O → C=C1C=[NH+]/C1=C(/C)[O-]: 34 ± 1, +20 ± 1
CC1CN(N)C1=N → CC1CN([NH-])C1=[NH2+]: 38 ± 1, +22 ± 1
Nc1nc(=O)[nH]cc1[N+](=O)[O-] → NC1=NC(=O)[NH+]=C=C1N([O-])O: 41 ± 1, +40 ± 1
COC/C=C/C#[N+][B-](F)(F)F → C=[O+]CCC=C=N[B-](F)(F)F: 65 ± 2, +59 ± 2
C#CCC1CCC(=C)O1 → C#CCC1=[O+][C-](C)CC1: 84 ± 1, +46 ± 1
Nc1nc(=O)[nH]cc1[SiH3] → Nc1[nH]c(=O)[nH+]cc1[SiH2-]: 99 ± 1, +41 ± 1